Calculated relative energies of isomers, eV (gas phase, electronic energies; best shapes found)

isomer,energy
C=C(C)C(C=O)OC,0.00
C=C(CC=O)COC,0.06 ± 0.01
C=C1C[C@@H](O)[C@@H]1OC,0.60 ± 0.01

isomer,energy
N#CC(N)CCC=O,0.00
N=C1C=NC(O)CC1,0.06 ± 0.02
NC1=C=NC(O)CC1,1.91 ± 0.02

isomer,energy
OC1(O)C=NNC(CF)C1,0.00
[O-][C@@]1(O)CN=[NH+][C@@H](CF)C1,2.17 ± 0.03
OC1(O)C=N[NH2+]C(CF)[CH-]1,2.96 ± 0.03

isomer,energy
CC[C@@H](F)C[C@@]1(C)CS1,0.00
CCC(F)C/C(C)=C/S,0.13 ± 0.03
CC[C@@H](F)C[C@H](C)C=S,0.21 ± 0.03

isomer,energy
C=C1C(S)=C(O)C(=S)C1C,0.00
C=C1C(=S)C(O)=C(S)C1C,0.09 ± 0.03
CC1=C([S-])C(=[OH+])C(=S)C1C,0.79 ± 0.09
C[C@@H]1[C@]2(C)C(=S)C(=O)[C@]12S,1.47 ± 0.03

isomer,energy
CC/C=N\C(=O)Br,0.00
C=CN(Br)C(C)=O,0.90 ± 0.02
C=C/N=C(/Br)OC,1.18 ± 0.02
COC1(Br)CC=N1,1.44 ± 0.02

isomer,energy
C/C=C1/[SiH2]CC(=O)S1,0.00
CC1OC=C[SiH2]C1=S,1.18 ± 0.02
C=CC(=S)[SiH2]CC=O,1.21 ± 0.02
C=CC1(S)OC=C[SiH2]1,1.44 ± 0.03
C1=C2[SiH2]CC(OC1)S2,1.72 ± 0.02
C=CC1=[SiH]CC(O)S1,1.78 ± 0.03
C=C=C1[SiH2]CCOS1,2.12 ± 0.02
C1=C2[SiH2]CC(C1)OS2,2.36 ± 0.03

isomer,energy
BC(=C)C(C)C,0.00
BCC(C)C=C,0.21 ± 0.02
CC(C)C1BC1,0.59 ± 0.02

isomer,energy
CC1CCOC=P1,0.00
C1C[C@@H]2C[C@H](O1)P2,0.49 ± 0.02
OCCC1CC=P1,0.66 ± 0.02
OCCC1C=CP1,0.76 ± 0.02
C=COCCC=P,1.08 ± 0.02

isomer,energy
CCC(C)C(=O)O,0.00
CCCC(=O)OC,0.48 ± 0.01
CC/C=C(/O)OC,1.74 ± 0.01